Substituent effects on [R]N(O)C(=O)O (loss of carbon dioxide), calculated (electronic energies, gas phase; products apart; closed-shell steps only; lowest routes found)

R = carbamoyl: NC(=O)N(O)C(=O)O → NC(=O)NO.O=C=O

| R | barrier (kJ/mol) | reaction energy (kJ/mol) |
|---|---|---|
| cyclopropyl | 160 ± 2 | -5 ± 2 |
| H | 172 ± 2 | -8 ± 1 |
| 4-(trifluoromethyl)phenyl | 180 ± 4 | -18 ± 4 |
| vinyl | 192 ± 2 | 1 ± 2 |
| carbamoyl | 198 ± 2 | -10 ± 2 |
| silyl | 199 ± 2 | 13 ± 2 |